Loss of acetone, calculated (gas phase, electronic energies; products apart; closed-shell steps only; from a machine-learned potential, ±0.6 kcal/mol)

reaction energy, barrier in kcal/mol
CC(NS)C(C)(C)O → CC(C)=O.CCNS: 12.2, 91.5
C=C(C)OC(CC)N=N → C/C=C/N=N.CC(C)=O: 1.8, 49.7
C=C(C)OC(N)C(C)=O → CC(=O)C=N.CC(C)=O: 2.9, 30.8
CC(=C=O)OC(C)C → CC#CO.CC(C)=O: 21.8, 62.5